Calculated reactions, lowest barriers found (gas phase, electronic energies; closed-shell steps only; ±0.03 eV)

Reactant: C=CC1(C)CCBOC1
Product: C[C@@H]1B2CC[C@]1(C)CO2
Barrier: 2.58 eV
Reaction energy: 0.60 eV

Reactant: C=CC1(C)CCBOC1
Product: BCCC(C)(C=C)C=O
Barrier: 2.66 eV
Reaction energy: 2.35 eV

Reactant: C=CC1(C)CCBOC1
Product: C[C@@H]1B2CC[C@@]1(C)CO2
Barrier: 3.16 eV
Reaction energy: 0.59 eV